Computed barriers for different R in [R]C[N+](=C)C (loss of methane) (gas phase, no zero-point energy; closed-shell steps only; lowest routes found)

R = dimethylamino: C=[N+](C)CN(C)C → C.C=NC=[N+](C)C

barrier, kcal/mol
C=[N+](C)CN(C)C → C.C=NC=[N+](C)C: 83.6 ± 0.6
C=C(C)C[N+](=C)C → C.C=[N+]=CC(=C)C: 95.7 ± 0.6
C=[N+](C)CC1CC1 → C.C=[N+]=CC1CC1: 96.9 ± 0.6
C=[N+](C)CC → C.C=[N+]=CC: 97.5 ± 0.4
C=[N+](C)Cc1ccccc1 → C.C=[N+]=Cc1ccccc1: 98.6 ± 0.8
C=[N+](C)CC(C)(C)C → C.C=[N+]=CC(C)(C)C: 98.8 ± 0.7
C=[N+](C)C → C.C=[N+]=C: 99.8 ± 0.3